Computed activation energies (gas phase, electronic energies; relative to separate molecules; closed-shell steps only; from a machine-learned potential)

# CN=C1CPC1

| product | barrier (kJ/mol) | kind |
|---|---|---|
| C=C1CPN1C | 250 ± 9 | [1,3] shift of a group |
| CNC12CP1C2 | 251 ± 2 |  |
| C=C=NC.C=P | 258 ± 9 | retro-[2+2] cycloaddition |
| CNC1=CPC1 | 286 ± 2 | [1,3] hydrogen shift |
| C=C(C=P)NC | 317 ± 9 |  |

# C#CN(C)C(C)(C)CN

| product | barrier (kJ/mol) | kind |
|---|---|---|
| C=C(C)CN.C=C=NC | 211 ± 3 |  |
| C=C=NC.CC(C)=CN | 218 ± 3 |  |
| CN1[C]CNCC1(C)C | 232 ± 3 |  |
| CN1[C]CCC1(C)CN | 234 ± 3 |  |
| C=C1NCC(C)(C)N1C | 295 ± 3 |  |
| C=C1CC(C)(CN)N1C | 359 ± 3 |  |
| C=C1CN1C(C)(C)CN | 424 ± 3 |  |
| C#CN(C)C(C)C.C=N | 459 ± 3 |  |

# CS/C(N)=C/O.N#C/N=C1/CO1

| product | barrier (kJ/mol) | kind |
|---|---|---|
| CS[C@]1(N)[C@@H](O)N=C=N[C@]12CO2 | 100 ± 4 | [4+2] cycloaddition |

# COP(=O)(O)O.O=COO

| product | barrier (kJ/mol) | kind |
|---|---|---|
| COP(O)(O)(O)OOC=O | 23 ± 3 | addition |
| COP(=O)(O)OC(O)OO | 38 ± 3 | addition |

# CC/C=C(C)\C(=N\C)PN

| product | barrier (kJ/mol) | kind |
|---|---|---|
| CC[C@H]1NP/C(=N\C)[C@H]1C | 310 ± 3 |  |

# CCCC#CCC1=COCN1

| product | barrier (kJ/mol) | kind |
|---|---|---|
| CCCC#CCC1=[NH+][CH-]OC1 | 274 ± 3 | hydrogen shift |

# CSC1=C(Cl)C1

| product | barrier (kJ/mol) | kind |
|---|---|---|
| C=[S+]/[C-]=C(\C)Cl | 248 ± 9 |  |

# C=P.CC(=O)NCOP(=O)(O)O

| product | barrier (kJ/mol) | kind |
|---|---|---|
| CC(=O)NCOP(=O)(O)OCP | 123 ± 4 | addition |
| CPOP(=O)(O)OCNC(C)=O | 155 ± 4 | addition |
| C=C(NCOP(=O)(O)O)OCP | 190 ± 4 | addition |
| CPN(COP(=O)(O)O)C(C)=O | 206 ± 4 | addition |
| C=PP(O)(O)(O)OCNC(C)=O | 227 ± 4 | addition |

# CONC(O)/C=C(/C)F

| product | barrier (kJ/mol) | kind |
|---|---|---|
| C/C(F)=C/C=O.CON | 200 ± 3 |  |
| CO/N=C\C=C(\C)F.O | 229 ± 3 | loss of water |
| C/C(F)=C/C(=N)O.CO | 259 ± 3 | loss of methanol |
| CON[C@H]1O[C@@H]1[C@@H](C)F | 354 ± 3 |  |

# CN1[C@H]2[C@H](Br)CC[C@H]21

| product | barrier (kJ/mol) | kind |
|---|---|---|
| C[NH+]1C2C=CCC21.[Br-] | 219 ± 2 | loss of bromide |
| CN[C@@H]1C=CC[C@H]1Br | 286 ± 2 |  |
| CNC1C=C(Br)CC1 | 294 ± 2 |  |

# C=C=C(CC)C1=CN1

| product | barrier (kJ/mol) | kind |
|---|---|---|
| C=C1C(C=N)=C1CC | 81 ± 2 |  |
| C=C/C(CC)=C1C=N/1 | 149 ± 2 | [1,5] hydrogen shift |

# CC(=N)C(C)(C)F

| product | barrier (kJ/mol) | kind |
|---|---|---|
| C=C(C)C(C)=N.F | 250 ± 2 | loss of hydrogen fluoride |
| CC1=NC1(C)C.F | 282 ± 2 | loss of hydrogen fluoride |
| C=C(N)C(C)(C)F | 293 ± 2 | [1,3] hydrogen shift |
| C[C@]1(N)C[C@]1(C)F | 382 ± 9 |  |